Computed activation energies (gas phase, no zero-point energy; relative to separate molecules; closed-shell steps only; machine-learned potential)

**C=C1CCC1(N)SC**

| product | barrier (kcal/mol) |
|---|---|
| C=C1CCC1=N.CS | 49.4 ± 0.6 |
| C=CCCC(=N)SC | 72.5 ± 2.1 |
| CS[C@@]12CC[C@]1(C)N2 | 79.3 ± 0.6 |
| C=C(CC)C(=N)SC | 89.7 ± 0.6 |

**CC1=CON2[C@@H](N)C[C@@H]12**

| product | barrier (kcal/mol) |
|---|---|
| C[C@@]1(C=O)[C@@H]2C[C@H](N)N21 | 37.3 ± 2.1 |
| C=CN.Cc1cnoc1 | 52.9 ± 0.6 |
| CC1=CONC1CC=N | 56.6 ± 0.6 |
| C=C/C(C)=C\O/N=C\N | 57.8 ± 0.7 |

**C=C=C=CC(Cl)CON**

| product | barrier (kcal/mol) |
|---|---|
| C=C=C=C/C=C/ON.Cl | 52.5 ± 0.7 |
| CC#C/C=C(/Cl)CON | 62.4 ± 0.6 |

**CCC(=N)/C(Cl)=C(\C)O**

| product | barrier (kcal/mol) |
|---|---|
| C=C(O)/C(Cl)=C(\N)CC | 30.2 ± 0.6 |
| CCC(=N)[C@@]1(Cl)C[C@@H]1O | 75.4 ± 2.1 |
| C=C.CC(O)C(Cl)=C=N | 76.2 ± 0.6 |
| C/C=C(N)\C(Cl)=C(/C)O | 82.5 ± 0.7 |
| C=C(O)C(Cl)=C=N.CC | 90.0 ± 0.6 |

**CNN=C=N.ClCSC1=CNO1**

| product | barrier (kcal/mol) |
|---|---|
| CNNC(=N)C1(SCCl)C=NO1 | 27.9 ± 0.8 |

**CC(N=C=O)/N=C/Br**

| product | barrier (kcal/mol) |
|---|---|
| C/C=N/C(Br)OC#N | 44.9 ± 0.6 |
| C=C/N=C/Br.N#CO | 53.5 ± 0.6 |
| C/C=N/C=O.N#CBr | 61.0 ± 0.6 |
| C/C=N\C=O.N#CBr | 61.6 ± 0.6 |
| CC1N=C(O)C(Br)=N1 | 76.1 ± 0.6 |
| CC1N=C(Br)C(=O)N1 | 79.0 ± 0.6 |
| CC(/N=C/Br)=N\[C]O | 86.9 ± 0.6 |